Lowest calculated barriers found (gas phase, electronic energies; products apart; from a machine-learned potential)

product, reaction energy, barrier (kcal/mol)

# CC(=O)C(=O)ONC(C)O
CC(=O)C(=O)O.CC(N)=O	-48 ± 1	39 ± 1
CC(=N)O.CC(=O)C(=O)O	-37 ± 1	46 ± 1
CC(=O)C(=O)ON.CC=O	17 ± 1	49 ± 1
CC(=O)[C@@]1(O)ON[C@@H](C)O1	1 ± 1	49 ± 1
C/C=N/OC(=O)C(C)=O.O	9 ± 1	58 ± 1

---

# COCC(=C=O)C(C)=S
COC/C(C=O)=C1/CS1	13 ± 1	47 ± 1
CO/C=C(/C=O)C(C)=S	0 ± 1	50 ± 1
C=C(C=O)C(C)=S.C=O	16 ± 1	51 ± 1
COC1SC(C)=C1C=O	3 ± 1	54 ± 1
COCC(=C=S)C(C)=O	2 ± 1	58 ± 1
C/C(S)=C1\COCC1=O	-17 ± 1	64 ± 1
C/C(S)=C1/COCC1=O	-15 ± 1	67 ± 2
COCC1=C(S)CC1=O	5 ± 1	70 ± 1
CC1(S)COCC1=C=O	-4 ± 1	75 ± 1

---

# [BH3-]/[NH+]=C/C(C)=O
BN=CC(C)=O.[H][H]	9 ± 1	45 ± 1

---

# NN[SiH]1CN=C=CO1
[NH-]N[SiH]1C[N+]#CCO1	17 ± 2	39 ± 2
[NH-]N[SiH]1C[NH+]=C=CO1	26 ± 2	41 ± 2
[C-]1=NC[Si@@H]2N[NH2+][C@H]1O2	38 ± 1	44 ± 1
N[N-][SiH]1C[N+]#CCO1	19 ± 2	48 ± 2
N[SiH]1NCN=C=CO1	-58 ± 1	55 ± 1
C=N/C=C/O/[Si-]=[NH+]\N	-14 ± 1	64 ± 1
C#CN1C[Si]1(O)NN	-13 ± 1	79 ± 2

---

# CC[C@@]12O[C@@H]1OC2(C)C
CCC(=O)C1OC1(C)C	-22 ± 1	39 ± 1
CCC(OC=O)=C(C)C	-35 ± 1	42 ± 1
CCC1O[C]OC1(C)C	-10 ± 1	54 ± 1
C/C=C1\C(O)OC1(C)C	-17 ± 1	57 ± 1
C/C=C1/C(O)OC1(C)C	-17 ± 1	58 ± 1

---

# C=C(N)PC#CC
C=C([NH3+])P=C=[C-]C	35 ± 1	51 ± 1
C=C(N)P1C=C1C	1 ± 1	52 ± 2
CC#C/P=C(/C)N	-11 ± 1	58 ± 1
CC#CPC(C)=N	-3 ± 1	65 ± 1